Calculated reactions and barriers (gas phase, no zero-point energy; products apart; ±0.7 kcal/mol)

CC1=C(F)[C@:1](C)(Cl)[C@@:2]1(C)N → CC(/C(F)=[C:1](\C)Cl)=[C:2](/C)N (ring opening): broken C1–C2; activation energy 26 kcal/mol   energy change -7 kcal/mol

CC1=C(F)[C@:1](C)(Cl)[C@@:2]1(C)N → CC(/C(F)=[C:1](/C)Cl)=[C:2](\C)N (ring opening): broken C1–C2; activation energy 40 kcal/mol   energy change -6 kcal/mol

CC1=C(F)[C@](C)(Cl)[C@@:1]1([CH3:2])[NH2:3] → CC1=C(F)C(C)(Cl)[C:1]1=[CH2:2].[NH3:3] (loss of ammonia): broken C1–N3, C2–H4; formed N3–H4; activation energy 77 kcal/mol   energy change +19 kcal/mol